Lowest calculated barriers found (gas phase, no zero-point energy; relative to separate molecules; ±0.7 kcal/mol)

**C1=NNS1.C=C1NN1CC**

| product | barrier (kcal/mol) | reaction energy (kcal/mol) |
|---|---|---|
| CCN1N=C1CC1NNS1 | 26.9 | -8.3 |